Easiest reactions found, calculated (gas phase, no zero-point energy; products apart; ±2 kJ/mol)

# C=C([C@H](O)F)[C@H](F)S
  C=C(C=O)C(F)S.F   barrier 176 kJ/mol   reaction energy 29 kJ/mol
  C=C(C=S)C(O)F.F   barrier 197 kJ/mol   reaction energy 39 kJ/mol
  C[C@@]1([C@H](O)F)S[C@H]1F   barrier 224 kJ/mol   reaction energy -22 kJ/mol
# CCCC(=C=CF)C(=O)O
  CCCC#CCF.O=C=O   barrier 184 kJ/mol   reaction energy -29 kJ/mol
  CCCC=C=CF.O=C=O   barrier 297 kJ/mol   reaction energy -16 kJ/mol